Computed reactions and their energies (gas phase, electronic energies; products apart; closed-shell steps only)

reactant: C[C:2](C)(C#[CH:1])[O:3][CH:4](C)C
product: C[C:2](C)=C=[CH2:1].C[C:4](C)=[O:3]
bonds: broken C2-O3, C4-H5; formed C1-H5
reaction energy: -1.7 ± 0.4 kcal/mol

reactant: C#C[C:1](C)([CH3:2])[O:3]C(C)C
product: C#C[C:1](C)=[CH2:2].CC(C)[OH:3]
bonds: broken C1-O3, C2-H4; formed O3-H4
reaction energy: 14.1 ± 0.4 kcal/mol

reactant: C#CC(C)(C)[O:1][CH:2](C)[CH3:3]
product: C#CC(C)(C)[OH:1].C[CH:2]=[CH2:3]
bonds: broken O1-C2, C3-H4; formed O1-H4
reaction energy: 17.5 ± 0.4 kcal/mol

reactant: CC(C)(O[CH:3](C)C)[C:2]#[CH:1]
product: CC1(C)O[C:3](C)(C)[C:2]1=[CH2:1]
bonds: broken C3-H4; formed C1-H4, C2-C3
reaction energy: -19.8 ± 0.4 kcal/mol

reactant: CC(OC(C)(C)[C:2]#[CH:1])[CH3:3]
product: CC1OC(C)(C)[C:2](=[CH2:1])[CH2:3]1
bonds: broken C3-H4; formed C1-H4, C2-C3
reaction energy: -34.3 ± 0.4 kcal/mol

reactant: CCO[CH2:2]C(C(C)=[C:3]=O)=[CH2:1]
product: CCO[CH:2]1/C(=C(/C)[CH:3]=O)[CH2:1]1
bonds: broken C2-H4; formed C1-C2, C3-H4
reaction energy: 17.4 ± 0.4 kcal/mol

reactant: CCOCC(C([CH3:2])=[C:3]=O)=[CH2:1]
product: CCOC/C(=C1/[CH2:2][C:3]1=O)[CH3:1]
bonds: broken C2-H4; formed C1-H4, C2-C3
reaction energy: 28.9 ± 0.4 kcal/mol

reactant: C=C(COC[CH3:1])[C:2](C)=[C:3]=O
product: C=C1COC[CH2:1][C:3](=O)[CH:2]1C
bonds: broken C1-H4; formed C1-C3, C2-H4
reaction energy: -17.6 ± 0.4 kcal/mol

reactant: CCOC[C:2](=[CH2:1])[C:3](C)=[C:4]=O
product: CCOC[C@:2]12[CH2:1][C@:3]1(C)[C:4]2=O
bonds: formed C1-C3, C2-C4
reaction energy: 24.2 ± 0.4 kcal/mol

reactant: C=C(C[O:1][CH2:2][CH3:3])C(C)=C=O
product: C=C(C[OH:1])C(C)=C=O.[CH2:2]=[CH2:3]
bonds: broken O1-C2, C3-H4; formed O1-H4
reaction energy: 19.2 ± 0.4 kcal/mol

reactant: S=C=CC#C/N=[C:2](/[CH3:1])[F:3]
product: S=C=CC#CN=[C:2]=[CH2:1].[FH:3]
bonds: broken C1-H4, C2-F3; formed F3-H4
reaction energy: 33.7 ± 0.6 kcal/mol

reactant: C/[C:1](F)=N/C#CC=[C:2]=S
product: C[C:1]1(F)N=C=C=C[C:2]1=S
bonds: formed C1-C2
reaction energy: 28.7 ± 0.6 kcal/mol

reactant: BCO/[CH:1]=C/[O:2][C@@H:3]1[C@H:4](C)[C@@H:5]1O
product: BCO[C@@H:1](C=[O:2])[C@H:4](C)/[CH:3]=[CH:5]\O
bonds: broken O2-C3, C4-C5; formed C1-C4
reaction energy: -27.3 ± 0.8 kcal/mol